Calculated start, saddle point and product (gas phase, no zero-point energy; ±0.7 kcal/mol)

NC(F)(Cl)CN/N=C\S → Cl.N=C(F)CN/N=C\S (loss of hydrogen chloride)

Start (Å)
N 0.74 0.01 1.96
C -0.60 0.12 1.52
F -1.01 -1.12 1.18
Cl -1.74 0.69 2.82
C -0.72 1.08 0.35
N 0.06 0.67 -0.80
N -0.61 -0.22 -1.60
C 0.09 -0.91 -2.41
S 1.85 -0.80 -2.54
H 0.83 -0.72 2.66
H 1.06 0.88 2.36
H -1.76 1.14 0.05
H -0.39 2.06 0.69
H 0.98 0.34 -0.52
H -0.42 -1.59 -3.08
H 1.99 -1.93 -3.23

Saddle point (Å), 28.6 kcal/mol above the start
N 0.45 -0.16 2.26
C -0.45 -0.12 1.34
F -1.03 -1.25 1.06
Cl -1.46 1.75 3.10
C -0.63 0.98 0.34
N 0.07 0.63 -0.89
N -0.55 -0.36 -1.62
C 0.15 -0.96 -2.50
S 1.85 -0.60 -2.83
H 0.51 -1.00 2.83
H 0.53 0.74 2.75
H -1.69 1.10 0.14
H -0.24 1.90 0.76
H 1.07 0.51 -0.78
H -0.33 -1.71 -3.10
H 2.09 -1.74 -3.47

Product (Å), +5.6 kcal/mol from the start
N -0.15 -0.24 2.54
C -0.48 -0.45 1.34
F -0.61 -1.68 0.85
Cl 0.37 2.75 3.39
C -0.77 0.63 0.34
N -0.04 0.50 -0.90
N -0.58 -0.43 -1.75
C 0.16 -0.89 -2.68
S 1.85 -0.41 -2.92
H -0.02 -1.11 3.05
H 0.16 1.48 3.15
H -1.83 0.60 0.09
H -0.54 1.59 0.80
H 0.97 0.39 -0.77
H -0.27 -1.58 -3.39
H 2.14 -1.44 -3.72

Changing bonds at start, saddle and product (Å; atoms numbered as listed): N1–H11 1.01, 1.03, 1.86; C2–Cl4 1.82, 2.76, 3.89; Cl4–H11 2.84, 2.26, 1.31


CC(=O)O[C@H]1NC(=O)[C@@H]1O → CC(=O)O/C=C/O.N=C=O (retro-[2+2] cycloaddition)

Start (Å)
O -1.29 1.64 2.86
C -0.69 1.14 1.95
N -0.76 1.26 0.58
C 0.44 0.51 0.32
C 0.51 0.19 1.82
O 0.25 -0.66 -0.47
C -0.11 -0.39 -1.75
C -0.31 -1.65 -2.53
O -0.25 0.73 -2.16
O 1.69 0.63 2.43
H -1.28 1.88 -0.02
H 1.27 1.09 -0.07
H 0.28 -0.86 2.03
H -1.18 -2.18 -2.14
H 0.55 -2.31 -2.42
H -0.47 -1.40 -3.57
H 1.50 0.81 3.36

Saddle point (Å), 47.0 kcal/mol above the start
O -1.03 1.44 2.85
C -0.87 0.86 1.78
N -1.50 0.72 0.65
C 0.81 0.29 0.35
C 0.61 0.08 1.74
O 0.59 -0.67 -0.49
C 0.48 -0.30 -1.87
C -0.21 -1.39 -2.60
O 0.90 0.74 -2.26
O 1.47 0.80 2.55
H -2.39 1.22 0.69
H 1.15 1.25 -0.04
H 0.45 -0.96 2.02
H -1.26 -1.36 -2.31
H 0.19 -2.36 -2.31
H -0.11 -1.23 -3.67
H 0.87 1.29 3.15

Product (Å), +7.3 kcal/mol from the start
O -1.53 1.85 2.56
C -1.53 1.93 1.39
N -1.65 2.09 0.20
C 1.15 0.09 0.43
C 0.96 -0.00 1.74
O 0.75 -0.98 -0.38
C 0.09 -0.64 -1.50
C -0.23 -1.84 -2.33
O -0.21 0.50 -1.78
O 1.48 0.94 2.57
H -1.05 1.70 -0.51
H 1.62 0.92 -0.06
H 0.45 -0.85 2.18
H -1.17 -2.26 -1.97
H 0.54 -2.60 -2.24
H -0.36 -1.54 -3.37
H 0.86 1.09 3.29

Changing bonds at start, saddle and product (Å; atoms numbered as listed): C2–C5 1.54, 1.67, 3.18; N3–C4 1.44, 2.37, 3.45